Computed reactions and their energies (electronic energies, gas phase; reactants and products apart; ±3 kJ/mol)

Reactions of CBC1(C)CCNO1
1. BC.CC1=CCNO1; ΔE = +119 kJ/mol
2. CB1ONCCC1C; ΔE = -204 kJ/mol

Reactions of COc1cn(Br)s[nH]o1.NCC#C[SiH3]
1. COC1(C([SiH3])=C=CN)CN(Br)SNO1; ΔE = -82 kJ/mol

Reactions of C=C1CC(O)N1.SC1CCCS1
1. C[C@]1(S[C@H]2CCCS2)C[C@@H](O)N1; ΔE = -93 kJ/mol

Reactions of C[C@]1(O)C[C@H](O)[C@@H](F)CO1
1. CC(=O)C[C@H](O)[C@@H](F)CO; ΔE = +28 kJ/mol
2. CC1=C[C@H](O)[C@@H](F)CO1.O; ΔE = +76 kJ/mol
3. C=C(O)C[C@H](O)[C@@H](F)CO; ΔE = +82 kJ/mol
4. C/C(O)=C/[C@H](O)[C@@H](F)CO; ΔE = +82 kJ/mol
5. C.O=C1C[C@H](O)[C@@H](F)CO1; ΔE = +28 kJ/mol
6. CC(=O)OC[C@H](F)[C@H](C)O; ΔE = -14 kJ/mol
7. CC(C)(O)OCC(F)C=O; ΔE = +67 kJ/mol